Calculated reactions (gas phase, electronic energies; closed-shell steps only; ±0.7 kcal/mol)

Reactions of C=C1NCCC(C)=C1C
  C=C1[NH2+]CC=C(C)[C-]1C   barrier 63.5 kcal/mol  (hydrogen shift)
  C=C/C(C)=C(/C)C(C)=N   barrier 78.2 kcal/mol
  C=C1CCNC(C)=C1C   barrier 80.9 kcal/mol  ([1,5] hydrogen shift)
  C=NC(=C)C(C)C(=C)C   barrier 84.0 kcal/mol
  C=NC(=C)C(C)=C(C)C   barrier 111.1 kcal/mol

* * *

Reactions of C=C(CC=O)CCNO
  CC1(CC=O)CCNO1   barrier 52.4 kcal/mol
  ONCC=C1CC(O)C1   barrier 59.6 kcal/mol
  C=C(CC=N)CC=O.O   barrier 64.2 kcal/mol  (loss of water)

* * *

Reactions of C=NC(=C=C[SiH2]C(C)O)NC
  CNC1=NC/C1=C/[SiH2]C(C)O   barrier 22.0 kcal/mol  (ring closure (ring of 4))
  C=NC(/C=C\[SiH2]C(C)O)=N\C   barrier 51.9 kcal/mol  ([1,3] hydrogen shift)
  C=N/C(=C/C=[SiH]\C(C)O)NC   barrier 52.7 kcal/mol  ([1,3] hydrogen shift)
  C/N=C1/C(=C\[SiH2]C(C)O)N1C   barrier 66.9 kcal/mol